Easiest reactions found, calculated (gas phase, no zero-point energy; products apart; closed-shell steps only)

Start: C1CSSCO1
1. S=COCCS; barrier 267 ± 9 kJ/mol, ΔE = 33 ± 2 kJ/mol
2. [S-]CCOC=[SH+]; barrier 308 ± 2 kJ/mol, ΔE = 267 ± 2 kJ/mol
3. C=CSSCO; barrier 316 ± 2 kJ/mol, ΔE = 41 ± 2 kJ/mol
4. C=S=S.CC=O; barrier 348 ± 2 kJ/mol, ΔE = 120 ± 2 kJ/mol  (loss of acetaldehyde)
5. CCSSC=O; barrier 368 ± 9 kJ/mol, ΔE = -33 ± 2 kJ/mol

---

Start: CN1OC[C@@H]([C@H](Br)OCF)S1
1. Br.CN1OC/C(=C/OCF)S1; barrier 193 ± 3 kJ/mol, ΔE = 93 ± 3 kJ/mol  (loss of hydrogen bromide)
2. C=NS[C@@H](CO)[C@H](Br)OCF; barrier 244 ± 3 kJ/mol, ΔE = -105 ± 3 kJ/mol
3. CF.CN1OCC(C(=O)Br)S1; barrier 366 ± 3 kJ/mol, ΔE = 28 ± 3 kJ/mol  (loss of fluoromethane)

---

Start: NC1([SiH3])CC1=O
1. C=C([O-])C(=[NH2+])[SiH3]; barrier 23 ± 2 kJ/mol, ΔE = -26 ± 2 kJ/mol  (ring opening)
2. C=C1OC1(N)[SiH3]; barrier 45 ± 2 kJ/mol, ΔE = 6 ± 2 kJ/mol  ([1,3] shift of a group)
3. C=C(N)[SiH3].[C-]#[O+]; barrier 128 ± 9 kJ/mol, ΔE = -95 ± 2 kJ/mol  (retro-[2+1] cycloaddition)
4. NC(=[SiH2])CC=O; barrier 185 ± 2 kJ/mol, ΔE = -22 ± 2 kJ/mol

---

Start: C/C=C1\BCN1CCO
1. CCC12[BH-]3CN1CC[O+]32; barrier 186 ± 3 kJ/mol, ΔE = -44 ± 3 kJ/mol
2. CC1OCC[NH+]2C[BH-]=C12; barrier 192 ± 3 kJ/mol, ΔE = 25 ± 3 kJ/mol
3. C/C=C/N1C[BH-]2[OH+]C2C1; barrier 207 ± 3 kJ/mol, ΔE = -89 ± 3 kJ/mol
4. CC1BCN(CCO)[C]1; barrier 254 ± 9 kJ/mol, ΔE = 15 ± 3 kJ/mol  ([1,2] shift of a group)
5. C[C@@H]1OCCN2CB[C@@H]12; barrier 285 ± 3 kJ/mol, ΔE = -17 ± 3 kJ/mol

---

Start: CC1CN=C1CP
1. C=N/C(=C/C)CP; barrier 146 ± 2 kJ/mol, ΔE = -4 ± 2 kJ/mol  (ring opening)
2. C=N/C(=C\C)CP; barrier 171 ± 2 kJ/mol, ΔE = 0 ± 2 kJ/mol  (ring opening)
3. CC1CN/C1=C\P; barrier 309 ± 2 kJ/mol, ΔE = 6 ± 2 kJ/mol  ([1,3] hydrogen shift)

---

Start: C=C=C1C[SiH2]CC1N
1. CC#CC[SiH2]CC=N; barrier 189 ± 2 kJ/mol, ΔE = 26 ± 2 kJ/mol
2. C=C=C1C=C[SiH2]C1.N; barrier 256 ± 2 kJ/mol, ΔE = 42 ± 2 kJ/mol  (loss of ammonia)
3. C#CC(=C)C(N)C[SiH3]; barrier 307 ± 2 kJ/mol, ΔE = 93 ± 2 kJ/mol
4. C=C=CC[SiH2]CC=N; barrier 387 ± 2 kJ/mol, ΔE = 46 ± 2 kJ/mol
5. C=C=C(C=N)C[SiH2]C; barrier 402 ± 2 kJ/mol, ΔE = 16 ± 2 kJ/mol
6. C1=C2C[SiH2]CC2NC1; barrier 438 ± 2 kJ/mol, ΔE = -86 ± 2 kJ/mol